Calculated relative energies of isomers, kcal/mol (gas phase, no zero-point energy; best shapes found; ±0.5 kcal/mol)

isomer,energy
NC(=O)C(=O)CS,0.0
NC(=O)C1(O)CS1,6.6
C=C(O)SC(N)=O,6.6
NC(=O)/C(O)=C\S,8.1
N/C(O)=C(\O)C=S,13.6
N=C(O)C1(O)CS1,23.2

---

isomer,energy
COc1ccc(COC(=O)[O-])cc1,0.0
COC1=CC=C(CC(=O)[O-])[C@H]2O[C@@H]12,43.9
COc1ccc(CC(=O)O[O-])cc1,76.1
COc1ccc(CC2([O-])OO2)cc1,84.8
C=C([O-])OOc1ccc(OC)cc1,95.3
COc1ccc(/C=C(\[O-])[OH+][O-])cc1,110.7